Calculated reaction energies (gas phase, no zero-point energy; relative to separate molecules; products apart, ions in contact; closed-shell steps only; machine-learned potential)

C=NC(N)(CC)C(=O)CN
  C#N.CC/C(N)=C(/O)CN   reaction energy 10.7 ± 0.7 kcal/mol
  CCC1(N)NCNCC1=O   reaction energy -8.9 ± 0.7 kcal/mol
  C/N=C(\N)C(=O)CN.C=C   reaction energy 13.3 ± 0.7 kcal/mol
  C=N/C(=C/C)C(=O)CN.N   reaction energy 16.4 ± 0.7 kcal/mol

---

CS[C@H]1S[C@]1(Cl)N(C)N
  CS/C(S)=C(\Cl)N(C)N   reaction energy 1.1 ± 0.6 kcal/mol
  CSC(=S)C(Cl)N(C)N   reaction energy -9.3 ± 0.6 kcal/mol
  CSC(Cl)(C=S)N(C)N   reaction energy 3.4 ± 0.6 kcal/mol
  C=N[C@@]1(Cl)S[C@@H]1SC.N   reaction energy -5.1 ± 0.6 kcal/mol

---

COCO/C(C)=C1\C=CC=[O+]1
  C=O.CO/C(C)=C1\C=CC=[O+]1   reaction energy 6.5 ± 0.5 kcal/mol
  C=O.CC(=O)c1ccc[o+]1C   reaction energy 46.6 ± 0.4 kcal/mol
  CC1=C2OC=CC2COC[OH+]1   reaction energy 28.3 ± 0.5 kcal/mol

---

CCNC1(C)OCS1
  C=S.CCNC(C)=O   reaction energy -5.9 ± 0.6 kcal/mol
  C=O.CCNC(C)=S   reaction energy -1.8 ± 0.6 kcal/mol

---

OC#Cc1ccon1
  O=C=C=C1C=CON1   reaction energy -3.3 ± 0.6 kcal/mol
  O=C=Cc1ccon1   reaction energy -32.2 ± 0.6 kcal/mol

---

CC(S)C(=C=O)CF
  C/C=C(/CF)C(=O)S   reaction energy -8.9 ± 0.6 kcal/mol
  C[C@H]([S-])[C@H](C#[O+])CF   reaction energy 39.1 ± 2.1 kcal/mol
  C=C(C(=O)F)C(C)S   reaction energy -18.7 ± 0.6 kcal/mol
  C[C@H]1SC(=O)[C@H]1CF   reaction energy -17.7 ± 0.6 kcal/mol
  CC=S.OC#CCF   reaction energy 55.5 ± 0.6 kcal/mol
  C=CC(=C=O)CF.S   reaction energy 19.6 ± 0.6 kcal/mol
  CC1SC(O)=C1CF   reaction energy 3.7 ± 0.6 kcal/mol

---

COP(C)NO.O[SiH2]P
  COP(C)N(O)[SiH](O)P.[H][H]   reaction energy -12.2 ± 0.6 kcal/mol
  CO.CP(NO)O[SiH2]P   reaction energy 0.6 ± 0.6 kcal/mol
  C.CP(NO)O[SiH](O)P   reaction energy -52.6 ± 0.6 kcal/mol

---

C=CC1=C(C)C(N)O1
  C=CC(=O)/C(C)=C/N   reaction energy -23.4 ± 0.6 kcal/mol
  C=C1/C(=C\C)OC1N   reaction energy -1.2 ± 0.6 kcal/mol
  C/C=C1\OC(N)=C1C   reaction energy 1.4 ± 0.6 kcal/mol